Lowest calculated barriers found (gas phase, electronic energies; products apart; ±0.6 kcal/mol)

product, barrier, reaction energy (kcal/mol)

CC[C@](Cl)(CN)[C@H](C)O
CC/C(=C\N)C(C)O.Cl	46	+17  (loss of hydrogen chloride)
CC/C(CN)=C(/C)O.Cl	50	+20  (loss of hydrogen chloride)
C=CC(Cl)(CC)CN.O	74	+17  (loss of water)
C.CCC(Cl)(C=O)CN	92	+13  (loss of methane)
CC=O.CCC(Cl)CN	95	+16  (loss of acetaldehyde)
C=N.CC[C@@H](Cl)[C@H](C)O	106	+24